Calculated start, saddle point and product (gas phase, electronic energies; ±0.03 eV)

C#CO/C(F)=C(\N)C[SiH3] → C=C1NC(C[SiH3])=C(F)O1

Start (Å)
C 1.1 2.3 3.4
C 1.0 1.4 2.7
O 0.9 0.3 2.0
C 0.9 0.4 0.7
F 2.0 1.0 0.2
C -0.2 -0.0 -0.1
N -1.2 -0.7 0.5
C -0.2 0.1 -1.6
Si -0.3 -1.6 -2.4
H 1.1 3.2 4.0
H -1.3 -0.6 1.5
H -2.1 -0.4 0.1
H -1.0 0.7 -1.9
H 0.8 0.5 -1.9
H 0.7 -2.6 -1.7
H -0.0 -1.5 -3.8
H -1.7 -2.2 -2.2

Saddle point (Å), 1.80 eV above the start
C -0.1 1.5 2.7
C 1.0 0.9 2.6
O 1.5 -0.1 2.0
C 1.2 -0.1 0.7
F 2.3 -0.2 -0.1
C 0.0 0.0 0.1
N -1.1 -0.0 0.9
C -0.1 0.2 -1.4
Si -0.2 -1.4 -2.3
H -0.4 2.4 3.2
H -0.9 0.9 2.0
H -1.9 0.2 0.3
H -1.0 0.8 -1.6
H 0.8 0.7 -1.8
H 1.0 -2.3 -2.0
H -0.3 -1.2 -3.8
H -1.4 -2.1 -1.9

Product (Å), -1.81 eV from the start
C -0.6 0.5 3.1
C 0.0 0.4 1.9
O 1.4 0.2 1.8
C 1.6 0.2 0.5
F 2.9 -0.0 0.1
C 0.5 0.3 -0.3
N -0.5 0.4 0.6
C 0.3 0.3 -1.7
Si -0.7 -1.1 -2.3
H -1.6 0.6 3.2
H 0.0 0.5 4.0
H -1.3 1.0 0.5
H -0.1 1.2 -2.1
H 1.3 0.3 -2.2
H -0.1 -2.4 -1.9
H -0.8 -1.1 -3.8
H -2.1 -1.1 -1.8

Changing bonds at start, saddle and product (Å; atoms numbered as listed): N7–H11 1.01, 1.44, 3.42; C1–H11 4.20, 1.23, 1.08; C2–N7 3.75, 2.91, 1.40


O=C(N=C=C1CO1)SC#CO → O=C=N/C(C(O)=C=S)=C1\CO1 ([3,3] sigmatropic shift)

Start (Å)
O -0.9 -3.5 -1.1
C -0.3 -2.5 -0.9
N 0.0 -1.9 0.4
C -0.4 -0.8 0.7
C -0.7 0.3 1.2
C -1.6 1.2 1.9
O -0.4 1.6 1.2
S 0.4 -1.7 -2.3
C 1.1 -0.3 -1.8
C 1.6 0.8 -1.5
O 2.0 2.0 -1.1
H -1.5 1.3 3.0
H -2.5 1.6 1.5
H 3.0 1.9 -0.9

Saddle point (Å), 0.67 eV above the start
O -0.5 -3.6 -1.3
C -0.1 -2.5 -0.9
N -0.1 -1.7 0.2
C -0.1 -0.5 0.2
C -0.8 0.6 0.5
C -1.8 1.3 1.3
O -0.7 2.0 0.5
S 0.9 -1.5 -2.4
C 1.3 -0.2 -1.5
C 1.6 0.5 -0.6
O 2.1 1.5 0.2
H -1.7 1.4 2.4
H -2.8 1.4 0.9
H 2.8 1.2 0.7

Product (Å), -2.07 eV from the start
O -0.4 -3.5 -1.2
C -0.5 -2.5 -0.7
N -0.6 -1.4 -0.1
C -0.1 -0.2 -0.0
C -0.5 0.6 0.9
C -1.1 1.1 2.1
O -0.2 1.9 1.4
S 1.6 -1.5 -3.2
C 1.2 -0.5 -2.1
C 0.9 0.3 -1.1
O 1.4 1.5 -1.0
H -0.7 0.8 3.1
H -2.2 1.4 2.1
H 1.2 1.9 -0.1

Bond lengths, start to saddle to product (Å; atoms in order): C2–S8 1.80, 2.00, 3.43; C4–C10 3.34, 2.09, 1.46